Calculated relative energies of isomers, kJ/mol (gas phase, no zero-point energy; best shapes found; from a machine-learned potential)

C[C@H]1CC=N[C@H]1N  0
N=CCC/C=C\N  67 ± 2
N=CCC/C=C/N  70 ± 2
C=CNC(N)C=C  105 ± 2
C=CN[C@H]1N[C@@H]1C  137 ± 2

---

C=C1CC(C)CCCO1  0
C[C@H]1C[C@]2(C)OCC[C@H]12  1 ± 2
C=CCC1(C)CCCO1  5 ± 2
C=C1C[C@H](C)[C@H]1CCO  72 ± 2
C[C@@H]1[C@H]2CCO[C@@H](C)[C@H]12  154 ± 2

---

N#CC(=O)OB(Cl)CO  0
O=C1C=NB(C(O)Cl)O1  12 ± 3
N#CC(=O)OBC(O)Cl  123 ± 3

---

NC[C@]12C[C@H]1CC(=O)CO2  0
NC[C@H]1[C@@H]2CC(=O)CO[C@H]12  14 ± 3
NC[C@]12C[C@H]1C=C(CO)O2  49 ± 3
NC[C@H]1[C@@H]2C/C(=C/O)O[C@H]12  54 ± 3
NCC1=CC1CC(=O)CO  140 ± 3
C=C(CO)OC1(CN)C=C1  220 ± 3
NCC1=C[C@H]1C[C@]1(O)CO1  230 ± 3

---

N=CCC/C=C/c1ccco1  0
C=CNC(C=C)c1ccco1  47 ± 3
C=C/C(=[NH+]\[CH-]C)c1ccco1  105 ± 3
C=C/C(=[NH+]/[CH-]C)c1ccco1  112 ± 4
C=C[C@H]1N(C=C)[C@]12C=CCO2  168 ± 3

---

C#CC1(F)C=CSC1  0
C=C1[C@H]2SC=C[C@@]12F  20 ± 2
FC1=CC12C=CSC2  92 ± 2
C#CC1(F)[CH-][S+]=CC1  146 ± 2